Calculated barriers (electronic energies, gas phase; machine-learned potential)

reaction, barrier (kcal/mol)
C=C(CC)C(Cl)(Cl)CC>>C=C(CC)/C(Cl)=C/C.Cl  47.5 ± 0.7
C=C(CC)C(Cl)(Cl)CC>>CCC1(C)CCC1(Cl)Cl  71.2 ± 2.1
C=C(CC)C(Cl)(Cl)CC>>C=C(CC)C(C)(Cl)CCl  75.6 ± 0.6
C=C(CC)C(Cl)(Cl)CC>>CCC1CCCC1(Cl)Cl  106.6 ± 0.7
CO/C(=C\F)[C@@]1(Br)C[C@@H]1Cl>>COC1=C(Br)C[C@H](Cl)[C@H]1F  46.1 ± 2.1
CO/C(=C\F)[C@@]1(Br)C[C@@H]1Cl>>COC1=C(Br)[C@@H](Cl)C[C@@H]1F  49.8 ± 0.7
CO/C(=C\F)[C@@]1(Br)C[C@@H]1Cl>>CO/C(=C1/C[C@@H]1Cl)[C@H](F)Br  53.1 ± 2.1
CO/C(=C\F)[C@@]1(Br)C[C@@H]1Cl>>C=C(Cl)/C(Br)=C(\CF)OC  56.9 ± 2.1
CO/C(=C\F)[C@@]1(Br)C[C@@H]1Cl>>C=C(Cl)C(Br)/C(=C/F)OC  70.0 ± 0.7
CO/C(=C\F)[C@@]1(Br)C[C@@H]1Cl>>COC(Cl)CC(Br)=C=CF  73.5 ± 0.7
CO/C(=C\F)[C@@]1(Br)C[C@@H]1Cl>>CO/C(=C\F)C1(Br)C=C1.Cl  81.8 ± 0.7
N=C(OC=O)C(O)Cl>>N#CC(O)Cl.O=CO  32.2 ± 0.6
N=C(OC=O)C(O)Cl>>Cl.N=C(C=O)OC=O  42.6 ± 0.6
N=C(OC=O)C(O)Cl>>N=C1O[C@@H](O)O[C@@H]1Cl  48.0 ± 0.6
N=C(OC=O)C(O)Cl>>N=C(O)C(Cl)OC=O  57.2 ± 0.6
N=C(OC=O)C(O)Cl>>N=C=C(O)Cl.O=CO  62.1 ± 0.6
N=C(OC=O)C(O)Cl>>N/C(OC=O)=C(/O)Cl  71.5 ± 0.6
C=CSC(=S)[C@@]1([C@H](C)[SiH3])CN1>>C=CS/C(S)=C(/C=N)C(C)[SiH3]  48.7 ± 2.2
C=CSC(=S)[C@@]1([C@H](C)[SiH3])CN1>>C=CS[C@H]1S[SiH2][C@@H](C)[C@@]12CN2  51.3 ± 0.8
C=CSC(=S)[C@@]1([C@H](C)[SiH3])CN1>>C[C@@H]1SC(=S)[C@@]2([C@H](C)[SiH3])CN12  52.1 ± 0.8
C=CSC(=S)[C@@]1([C@H](C)[SiH3])CN1>>C=C.C[C@@H]1[SiH2]SC(=S)[C@]12CN2  63.1 ± 1.0
C=CSC(=S)[C@@]1([C@H](C)[SiH3])CN1>>C=CS/C(S)=C1/CN1.CC=[SiH2]  72.0 ± 0.8